Isomers by computed energy, kcal/mol (gas phase, electronic energies; best shapes found; machine-learned potential)

| isomer | energy |
|---|---|
| Cc1cn(C=O)cc1C | 0.0 |
| CC1=C[C@H](N=C=O)[C@H]1C | 28.1 ± 0.6 |
| CC1=C[C@H]2N=CO[C@@]12C | 35.7 ± 0.6 |
| CC1=C(C)[C@@H]2[C@H]1N2C=O | 68.5 ± 0.6 |
| C=C1[C@H]2[C@@H]3N2[C@H](O)[C@]13C | 76.4 ± 0.6 |

| isomer | energy |
|---|---|
| CC1(C)CCN=C1Cl | 0.0 |
| C=C1NCCC1(C)Cl | 5.6 ± 0.6 |
| C[C@]12CCN[C@@]1(Cl)C2 | 22.2 ± 0.6 |
| C[C@]12[CH-]C[NH2+][C@@]1(Cl)C2 | 93.7 ± 0.6 |

| isomer | energy |
|---|---|
| COB[C@H]1N[C@@H](C)CC1(C)C | 0.0 |
| BCO[C@H]1N[C@@H](C)CC1(C)C | 43.5 ± 0.8 |
| BCOC(N)C(C)(C)CC=C | 58.8 ± 0.8 |

| isomer | energy |
|---|---|
| C=C1ON=CBN1CC1CC1=S | 0.0 |
| C=C1ON=C[BH-]1[NH+]1CC12CC2=S | 37.7 ± 0.8 |
| C=NOC(=C)BN1CC12CC2=S | 41.1 ± 0.8 |

| isomer | energy |
|---|---|
| CC(C)C1CN=C(CN)C1=N | 0.0 |
| C=C(C(=N)C(=N)CN)C(C)C | 14.1 ± 0.8 |
| CC(C)C1(C)N=C1C(=N)CN | 34.6 ± 0.8 |

| isomer | energy |
|---|---|
| C#CC(=S)NC=C | 0.0 |
| C=C/N=C1\SC1=C | 6.0 ± 0.5 |
| C#C/C(S)=N\C=C | 10.0 ± 0.5 |
| C=CN1C(=C)C1=S | 20.4 ± 0.6 |
| [S-]C1=C=CCC=[NH+]1 | 35.5 ± 2.1 |